Calculated reactions and barriers (gas phase, no zero-point energy; reactants and products apart; closed-shell steps only)

C1CN[NH:1]C1.CC1=[CH:2]C1[SiH3] → C[C-]1C([SiH3])[CH:2]1[NH+:1]1CCCN1 (addition): formed N1–C2; barrier 26.9 ± 0.7 kcal/mol; ΔE = 12.4 ± 0.7 kcal/mol

C1C[CH2:1][NH:2]N1.CC1=CC1[SiH3:3] → CC1=CC1[SiH2:3][NH:2]NCC[CH3:1] (two become one): broken C1–N2, Si3–H4; formed C1–H4, N2–Si3; barrier 74.7 ± 0.7 kcal/mol; ΔE = -34.7 ± 0.7 kcal/mol

---

C[NH:1][C:2](C)(C(=O)/C=C/O)[NH2:3] → C[C:2](C(=O)/C=C/O)=[NH:3].C[NH2:1] (loss of methylamine): broken N1–C2, N3–H4; formed N1–H4; barrier 55.7 ± 0.7 kcal/mol; ΔE = 16.3 ± 0.7 kcal/mol

C[NH:1][C:2](C)(C(=O)/C=C/O)[NH2:3] → C/[N:1]=[C:2](/C)C(=O)/C=C/O.[NH3:3] (loss of ammonia): broken N1–H4, C2–N3; formed N3–H4; barrier 55.9 ± 0.7 kcal/mol; ΔE = 13.9 ± 0.7 kcal/mol

C[NH:1][C:2](C)(N)[C:3](=O)/C=[CH:4]/O → C/[N:1]=[C:2](/C)N.O=[C:3]=C[CH2:4]O (fragmentation): broken N1–H5, C2–C3; formed C4–H5; barrier 71.9 ± 0.7 kcal/mol; ΔE = 20.5 ± 0.7 kcal/mol

CNC(C)(N)C(/C=C/[OH:2])=[O:1] → CNC(C)(N)/C(=C\C=[O:2])[OH:1] ([1,5] hydrogen shift): broken O2–H3; formed O1–H3; barrier 73.4 ± 0.7 kcal/mol; ΔE = 1.8 ± 0.7 kcal/mol

CN[C:1](N)([CH3:2])[C:3](=O)/C=[CH:4]/O → CN[C:1](N)=[CH2:2].O=[C:3]=C[CH2:4]O (fragmentation): broken C1–C3, C2–H5; formed C4–H5; barrier 76.8 ± 0.7 kcal/mol; ΔE = 29.4 ± 0.7 kcal/mol

---

C=[C:2]=NC#[CH:1].NC1[CH:3]=[C:4]1CCl → C=[C:2]1N=C=[CH:1][C@H:3]2[C@H](N)[C@@:4]12CCl ([4+2] cycloaddition): formed C1–C3, C2–C4; barrier 16.3 ± 0.8 kcal/mol; ΔE = -61.3 ± 0.8 kcal/mol

C=[C:2]=NC#[CH:1].NC1[CH:3]=[C:4]1CCl → C=[C:2]1N=C=[CH:1][C@H:3]2[C@@H](N)[C@@:4]12CCl ([4+2] cycloaddition): formed C1–C3, C2–C4; barrier 22.9 ± 0.8 kcal/mol; ΔE = -59.2 ± 0.8 kcal/mol

---

COCC([O:3][C:2](C)=C=[CH2:1])=[C:4]=O → COCC(=[O:3])[C:4](=O)[CH2:1]C#[C:2]C ([3,3] sigmatropic shift): broken C2–O3; formed C1–C4; barrier 27.9 ± 0.5 kcal/mol; ΔE = -29.6 ± 0.4 kcal/mol

C=C=C(C)OC(=[C:1]=O)[CH2:2][O:3][CH3:4] → C=C=C(C)OC([CH:1]=O)=[CH2:2].[O:3]=[CH2:4] (loss of formaldehyde): broken C2–O3, C4–H5; formed C1–H5; barrier 51.2 ± 0.5 kcal/mol; ΔE = -0.6 ± 0.5 kcal/mol

---

C[C:2](N1NN1N=S)=[O:3].O=C1C=CSN1[OH:1] → C[C:2](N1NN1N=S)([O:1]N1SC=CC1=O)[OH:3] (addition): broken O1–H4; formed O1–C2, H4–O3; barrier 34.1 ± 1.1 kcal/mol; ΔE = -8.5 ± 1.1 kcal/mol

---

O=[C:1](Cl)[O:2]C(CO)=[S:3] → O=[C:1](Cl)[S:3]C(CO)=[O:2] ([1,3] shift of a group): broken C1–O2; formed C1–S3; barrier 17.6 ± 0.6 kcal/mol; ΔE = -10.4 ± 0.6 kcal/mol

S=C(C[OH:3])O[C:2](Cl)=[O:1] → S=C1C[O:3][C:2](Cl)([OH:1])O1 (rearrangement): broken O3–H4; formed O1–H4, C2–O3; barrier 40.0 ± 0.6 kcal/mol; ΔE = -6.3 ± 0.6 kcal/mol

O=C(Cl)O[C:1](C[OH:3])=[S:2] → O=C(Cl)O[C:1]1([SH:2])C[O:3]1 (rearrangement): broken O3–H4; formed C1–O3, S2–H4; barrier 53.7 ± 0.6 kcal/mol; ΔE = 12.7 ± 0.6 kcal/mol

---

CCC1C[C:2]1=[CH2:1].NC([NH:3]N)=[S:4] → CC[C@H]1C[C@@:2]1([CH3:1])[S:4]/C(N)=[N:3]\N (addition): broken N3–H5; formed C1–H5, C2–S4; barrier 36.0 ± 0.8 kcal/mol; ΔE = -23.4 ± 0.8 kcal/mol

CCC1C[C:2]1=[CH2:1].NC(=S)[NH:3]N → CC[C@H]1C[C@@:2]1([CH3:1])[N:3](N)C(N)=S (addition): broken N3–H4; formed C1–H4, C2–N3; barrier 53.0 ± 0.8 kcal/mol; ΔE = -33.4 ± 0.8 kcal/mol

C=C1CC1CC.NC([NH:1]N)=[S:2] → C=C1CC1CC.N/C(=[N:1]/N)[SH:2] (hydrogen shift, carried by another molecule): broken N1–H3; formed S2–H3; barrier 54.1 ± 0.8 kcal/mol; ΔE = 11.2 ± 0.8 kcal/mol

---

C[C@H]1O[C@H]2[N:1]([SH:2])[N:3]2S1 → C[C@H]1O[C@@H]([N:1]=[S:2])[NH:3]S1 (rearrangement): broken N1–N3, S2–H4; formed N3–H4; barrier 34.2 ± 0.6 kcal/mol; ΔE = -14.2 ± 2.1 kcal/mol

---

N#C[CH:1]1[NH:2][C:3](=O)[O:4]1 → N#C[CH:1]=[NH:2].O=[C:3]=[O:4] (retro-[2+2] cycloaddition): broken C1–O4, N2–C3; barrier 36.7 ± 0.6 kcal/mol; ΔE = -15.6 ± 0.5 kcal/mol

N#C[CH:1]1[NH:2][C:3](=O)[O:4]1 → N#C[CH:1]=[O:4].O=[C:3]=[NH:2] (retro-[2+2] cycloaddition): broken C1–N2, C3–O4; barrier 38.8 ± 0.5 kcal/mol; ΔE = 7.3 ± 0.5 kcal/mol

O=C1OC([C:2]#[N:1])[NH:3]1 → O=C1OC2[C:2](=[NH:1])[N:3]12 (rearrangement): broken N3–H4; formed N1–H4, C2–N3; barrier 86.0 ± 0.5 kcal/mol; ΔE = 45.0 ± 0.5 kcal/mol

---

N[CH2:4][O:3][CH2:2]C(F)=[CH2:1] → FC([CH3:1])=[CH2:2].N[CH:4]=[O:3] (fragmentation): broken C2–O3, C4–H5; formed C1–H5; barrier 48.6 ± 0.5 kcal/mol; ΔE = -14.4 ± 0.5 kcal/mol

C=C(F)C[O:1][CH2:2][NH2:3] → C=C(F)C[OH:1].[CH2:2]=[NH:3] (fragmentation): broken O1–C2, N3–H4; formed O1–H4; barrier 56.3 ± 0.5 kcal/mol; ΔE = 18.8 ± 0.5 kcal/mol

F[C:2](COC[NH2:3])=[CH2:1] → F[C:2]1([CH3:1])COC[NH:3]1 (rearrangement): broken N3–H4; formed C1–H4, C2–N3; barrier 56.8 ± 0.5 kcal/mol; ΔE = -19.2 ± 0.5 kcal/mol

C=[C:1]([F:2])[CH2:3]OCN → C=[C:1]=[CH:3]OCN.[FH:2] (loss of hydrogen fluoride): broken C1–F2, C3–H4; formed F2–H4; barrier 81.0 ± 0.5 kcal/mol; ΔE = 27.6 ± 0.5 kcal/mol

---

CCC1=C(C(C)=[NH:1])C(C)C[CH2:2]1 → CCC1=[CH:2]CC(C)/C1=C(\C)[NH2:1] ([1,5] hydrogen shift): broken C2–H3; formed N1–H3; barrier 72.7 ± 0.8 kcal/mol; ΔE = 2.2 ± 0.8 kcal/mol

CC[C:1]1=[C:2](C(C)=N)C([CH3:3])CC1 → CC[C@H:1]1CC[C@H]2[C@:2]1(C(C)=N)[CH2:3]2 (rearrangement): broken C3–H4; formed C1–H4, C2–C3; barrier 82.0 ± 2.1 kcal/mol; ΔE = 9.1 ± 0.8 kcal/mol

CC1CCC([CH2:1]C)=C1[C:2](=N)[CH3:3] → CC1CC/C(=[CH:1]/C)C1=[C:2]=N.[CH4:3] (loss of methane): broken C1–H4, C2–C3; formed C3–H4; barrier 86.4 ± 0.8 kcal/mol; ΔE = 29.9 ± 0.8 kcal/mol

CCC1=C([C:1]([CH3:2])=[NH:3])C(C)CC1 → CCC1=C([C:1]#[N:3])C(C)CC1.[CH4:2] (loss of methane): broken C1–C2, N3–H4; formed C2–H4; barrier 98.7 ± 0.8 kcal/mol; ΔE = 0.8 ± 0.8 kcal/mol

---

N=CC1=C[C@@H:1]2[C@H](N1[OH:3])[NH:2]2 → N=CC1=[N+]([O-:3])C([NH2:2])[CH:1]=C1 (rearrangement): broken C1–N2, O3–H4; formed N2–H4; barrier 29.6 ± 0.7 kcal/mol; ΔE = -23.7 ± 0.6 kcal/mol

N=CC1=C[C@H:1]2[NH:2][C@H:3]2[N:4]1O → N=CC(/C=[CH:1]\[CH:3]=[NH:2])=[N:4]\O (rearrangement): broken C1–N2, C3–N4; barrier 40.1 ± 2.1 kcal/mol; ΔE = -12.2 ± 0.6 kcal/mol